Reactions found by calculation (gas phase, no zero-point energy; reactants and products apart; closed-shell steps only)

C/C=C/c1c[cH:2]c(Cl)c[cH:1]1.[CH2:3]=[PH:4]>>C/C=C/C1=C[C@@H:2]2C(Cl)=C[C@H:1]1[PH:4][CH2:3]2
formed C1–P4, C2–C3
Ea = 69 ± 4 kJ/mol, energy change -43 ± 4 kJ/mol

C/C=C/c1c[cH:1]c(Cl)c[cH:2]1.[CH2:3]=[PH:4]>>C/C=C/C1=C[C@H:1]2C(Cl)=C[C@@H:2]1[CH2:3][PH:4]2
formed C1–P4, C2–C3
Ea = 76 ± 4 kJ/mol, energy change -44 ± 4 kJ/mol

Clc1ccc(/[CH:1]=C/[CH3:2])cc1.[CH2:3]=[PH:4]>>Clc1ccc([CH:1](C=[CH2:2])[PH:4][CH3:3])cc1
broken C2–H5; formed C1–P4, H5–C3
Ea = 86 ± 4 kJ/mol, energy change -103 ± 4 kJ/mol

Clc1ccc(/[CH:1]=C/[CH3:2])cc1.[CH2:3]=[PH:4]>>Clc1ccc([CH:1](C=[CH2:2])[CH2:3][PH2:4])cc1
broken C2–H5; formed C1–C3, H5–P4
Ea = 95 ± 4 kJ/mol, energy change -81 ± 4 kJ/mol

C/C=C/[c:1]1ccc(Cl)c[cH:2]1.C=[PH:3]>>C=[P:3][C@H:2]1C=C(Cl)C=C[C@@H:1]1/C=C/C
broken P3–H4; formed C1–H4, C2–P3
Ea = 195 ± 4 kJ/mol, energy change 40 ± 4 kJ/mol

* * *

CN(C)/[CH:1]=C\C=[CH2:2].[CH2:3]=[PH:4]>>CN(C)[CH:1]1C=C[CH2:2][PH:4][CH2:3]1
formed C1–C3, C2–P4
Ea = 36 ± 3 kJ/mol, energy change -185 ± 3 kJ/mol

* * *

C[C:1](C)=C[C@H:2](C)[C@@H:3](C=O)[NH2:4]>>C[CH:1](C)/C=[CH:2]/C.O=C[CH:3]=[NH:4]
broken C2–C3, N4–H5; formed C1–H5
Ea = 206 ± 3 kJ/mol, energy change 95 ± 3 kJ/mol

CC(C)=C[C@H:1]([CH3:2])[C@H:3](N)C=[O:4]>>CC(C)=C[CH:1]=[CH2:2].N/[CH:3]=C/[OH:4]
broken C1–C3, C2–H5; formed O4–H5
Ea = 238 ± 3 kJ/mol, energy change 132 ± 3 kJ/mol

* * *

CC(C1=[CH:3]CO[CH2:4]1)[N:2]=[CH2:1]>>C[C@@H]1C2=[CH:4]OC[C@@H:3]2[CH2:1][NH:2]1
broken C4–H5; formed C1–C3, N2–H5
Ea = 255 ± 3 kJ/mol, energy change -38 ± 3 kJ/mol

C=NC(C)[C:1]1=C[CH2:2][O:3][CH2:4]1>>C=N[C@H](C)[C@H:1](C=[CH2:2])[CH:4]=[O:3]
broken C2–O3, C4–H5; formed C1–H5
Ea = 276 ± 9 kJ/mol, energy change -3 ± 3 kJ/mol

C=NC(C)C1=[CH:1][CH2:2][O:3][CH2:4]1>>C=NC(C)C([CH2:1][CH:2]=[O:3])=[CH2:4]
broken C2–H5, O3–C4; formed C1–H5
Ea = 277 ± 9 kJ/mol, energy change -9 ± 3 kJ/mol

C[CH:2](N=[CH2:1])[C:3]1=[CH:4]COC1>>C[C:2]1=N[CH2:1][C@H:4]2COC[C@@H:3]12
broken C2–H5; formed C1–C4, C3–H5
Ea = 280 ± 3 kJ/mol, energy change -112 ± 3 kJ/mol